Calculated reactions, lowest barriers found (gas phase, no zero-point energy; products apart; ±0.02 eV)

reaction, barrier, reaction energy (eV)
O=C1NCC1C1CC1 -> C=[NH+]/C([O-])=C/C1CC1 | 2.19 | 1.51
O=C1NCC1C1CC1 -> C=CC1CC1.N=C=O | 2.35 | 0.42
O=C1NCC1C1CC1 -> OC1=NCC1C1CC1 | 2.75 | 0.71
O=C1NCC1C1CC1 -> C=N.O=C=CC1CC1 | 3.24 | 1.72
O=C1NCC1C1CC1 -> NCC(=C=O)C1CC1 | 3.60 | 0.74
O=C1NCC1C1CC1 -> OC1=C(C2CC2)CN1 | 3.91 | 1.38
O=C1NCC1C1CC1 -> O=CN1CC1C1CC1 | 4.16 | 0.91
O=C1NCC1C1CC1 -> O=C=NCCC1CC1 | 4.17 | -0.33